Calculated reactions, lowest barriers found (gas phase, no zero-point energy; products apart; from a machine-learned potential, ±0.7 kcal/mol)

From CSCC1=C(F)C1(C)C

| product | barrier (kcal/mol) | reaction energy (kcal/mol) |
|---|---|---|
| CSCC([C]F)=C(C)C | 32.7 | 12.7 |
| C=C1C(F)C1(C)C.C=S | 42.2 | 12.5 |
| CSCC1=C(C)C1(C)F | 80.0 | -16.2 |
| C.CS/C=C1C(C)=C/1F | 84.2 | 21.7 |

From C/N=C(/Cl)[BH2-]C=C=[NH+]CN

| product | barrier (kcal/mol) | reaction energy (kcal/mol) |
|---|---|---|
| C/[NH+]=C(/Cl)[BH2-]C=C=NCN | 23.4 | -9.9 |
| C=N[C@@]1(Cl)[BH2-][C@H]1/C=[NH+]\CN | 36.5 | -15.7 |

From C/C(N=N)=C(/F)N([SiH3])CO

| product | barrier (kcal/mol) | reaction energy (kcal/mol) |
|---|---|---|
| CC1=NNC1(F)N([SiH3])CO | 31.5 | 0.4 |
| C=O.CC(N=N)/C(F)=N/[SiH3] | 35.4 | 12.0 |
| C=O.CC(N=N)/C(F)=N\[SiH3] | 46.0 | 13.4 |
| C/C(N=N)=C(/F)N[SiH3].C=O | 55.9 | 13.3 |
| C/C(=N\N)[C-](F)[N+](=[SiH2])CO | 60.3 | 23.2 |
| C/C=C(\F)N([SiH3])CO.N#N | 62.5 | -52.1 |